Loss of hydrogen sulfide, calculated barrier (electronic energies, gas phase; closed-shell steps only; from a machine-learned potential, ±0.7 kcal/mol)

barrier in kcal/mol
N#COC(=[SH+])O[BH2-]CO | N#COC1=[O+]C[BH2-]O1.S | 31.6
CC#CC1=NC(C)(S)CC1 | CC#CC1=CCC(C)=N1.S | 44.7
CCC(O)(S)CO | CCC(=O)CO.S | 44.8
C/C(=C(/O)S)C(CN)CO | CC(=C=O)C(CN)CO.S | 54.5
CCC1(CS)CCB1N | CCC1=CB(N)CC1.S | 54.5
FC1=C(CS)CC1 | C=C1CC=C1F.S | 65.1